Calculated reaction energies (gas phase, electronic energies; relative to the pair in contact; products in contact; machine-learned potential, ±2 kJ/mol)

Reactions of C1CC1C1CN1.[NH4+]
* C/[NH+]=C\C1CC1.N, energy change -137 kJ/mol
* C1CN1.C=CC[NH3+], energy change -74 kJ/mol